Calculated reactions, lowest barriers found (gas phase, electronic energies; products apart; closed-shell steps only; machine-learned potential)

CC(=O)O/N=C\C=O

| product | barrier (kcal/mol) | reaction energy (kcal/mol) |
|---|---|---|
| CC(=O)O/C=C\N=O | 31.0 ± 0.6 | 15.1 ± 2.1 |
| CC=O.O=C=CN=O | 63.6 ± 0.6 | 41.4 ± 0.6 |
| C=C=O.O=C/C=N\O | 68.3 ± 0.7 | 32.2 ± 0.6 |
| CC(=O)ON=C=CO | 72.2 ± 0.6 | 23.9 ± 0.6 |
| C=C(O)O/N=C\C=O | 74.5 ± 0.6 | 24.6 ± 0.6 |

NCC(=O)O/N=C\O

| product | barrier (kcal/mol) | reaction energy (kcal/mol) |
|---|---|---|
| NCC(=O)ONC=O | 29.1 ± 0.6 | -2.1 ± 0.6 |
| NCC(=O)[OH+]/N=C\[O-] | 36.2 ± 0.6 | 32.5 ± 0.6 |
| N=C=O.NCC(=O)O | 38.3 ± 0.6 | -42.5 ± 0.6 |
| O=C1CNC(O)NO1 | 64.0 ± 0.6 | 1.7 ± 0.6 |
| O/C=N\OC1(O)CN1 | 71.3 ± 0.6 | 30.0 ± 0.6 |
| N/C=C(/O)O/N=C\O | 74.0 ± 0.6 | 21.1 ± 0.6 |

CC(=O)O/N=C/S

| product | barrier (kcal/mol) | reaction energy (kcal/mol) |
|---|---|---|
| CC(=O)ONC=S | 32.6 ± 0.5 | -1.2 ± 0.5 |
| CC(=O)O.N#CS | 34.0 ± 0.5 | -30.9 ± 0.5 |

C=NOC(=O)CSC

| product | barrier (kcal/mol) | reaction energy (kcal/mol) |
|---|---|---|
| C#N.CSCC(=O)O | 35.1 ± 0.6 | -32.6 ± 0.6 |
| CSCC(=O)CN=O | 68.1 ± 0.6 | 20.0 ± 0.6 |
| CN=O.CSC=C=O | 76.8 ± 0.6 | 44.9 ± 0.6 |

Cc1ccc(C(F)Cc2ccncc2)cc1

| product | barrier (kcal/mol) | reaction energy (kcal/mol) |
|---|---|---|
| C=C1C=CN=C[C@@H]1[C@H]1C=C(C)C=C/C1=C/F | 67.9 ± 1.1 | 60.0 ± 1.1 |

FCCC1CC1

| product | barrier (kcal/mol) | reaction energy (kcal/mol) |
|---|---|---|
| C=CC1CC1.F | 62.3 ± 0.4 | 12.0 ± 0.4 |
| C=CCCCF | 71.3 ± 2.0 | -5.8 ± 0.4 |
| CC/C=C\CF | 80.3 ± 2.0 | -4.8 ± 0.4 |
| C1C[C@H]2C[C@@H]12.F | 97.7 ± 0.4 | 18.9 ± 0.4 |
| F/C=C\C1CC1.[H][H] | 109.6 ± 0.4 | 35.2 ± 0.4 |

FCC(F)Cc1ccc(Cl)cc1

| product | barrier (kcal/mol) | reaction energy (kcal/mol) |
|---|---|---|
| F.F/C=C\Cc1ccc(Cl)cc1 | 65.8 ± 0.8 | 14.4 ± 0.8 |
| C=C(F)Cc1ccc(Cl)cc1.F | 70.0 ± 0.8 | 11.5 ± 0.8 |
| C=C1C=CC(Cl)=CC1.F/C=C\F | 87.2 ± 0.8 | 62.9 ± 0.8 |
| F[C@@H]1[C@H]2C=C(Cl)C=C[C@@H]2C[C@@H]1F | 128.7 ± 0.9 | 23.1 ± 0.8 |

CS(=O)(=O)C(F)Cc1ccccc1

| product | barrier (kcal/mol) | reaction energy (kcal/mol) |
|---|---|---|
| CS(=O)(O)=C(F)Cc1ccccc1 | 65.9 ± 0.9 | 54.4 ± 0.9 |